Loss of acetylene, calculated barrier and reaction energy (gas phase, electronic energies; products apart; closed-shell steps only; machine-learned potential)

barrier, reaction energy in kJ/mol
C#CO/C(N)=C\C>>C#C.C=CC(N)=O  216 ± 2  -72 ± 2
C=CC(=O)C#CC(C)(C)Cl>>C#C.CC(C)(Cl)C=C=C=O  286 ± 3  183 ± 3
C=CC(C=C)NC>>C#C.C/C=C/NC  292 ± 2  142 ± 2
C=CN/C=C(/[SiH3])NC>>C#C.CNC([SiH3])C=N  339 ± 2  175 ± 2
[C-]#[N+]CC=C>>C#C.C#[N+][CH2-]  364 ± 2  348 ± 1
C#CC(O)C(C)C>>C#C.CC(C)=CO  397 ± 1  95 ± 1